Reactions found by calculation (gas phase, no zero-point energy; reactants and products apart; closed-shell steps only; from a machine-learned potential)

CC1=CO[C:1]([OH:2])([F:3])O1 → Cc1co[c:1](=[O:2])o1.[FH:3] (loss of hydrogen fluoride): broken C1–F3, O2–H4; formed F3–H4; activation energy 28.2 ± 0.6 kcal/mol, energy change -4.9 ± 0.6 kcal/mol

CC1=CO[C:1](F)([OH:2])[O:3]1 → C/C(=C/O[C:1](F)=[O:2])[OH:3] (rearrangement): broken C1–O3, O2–H4; formed O3–H4; activation energy 40.5 ± 0.6 kcal/mol, energy change -4.8 ± 0.6 kcal/mol

CC1=C[O:1][C:2](F)([OH:3])O1 → C/C(=C/[OH:1])O[C:2](F)=[O:3] (rearrangement): broken O1–C2, O3–H4; formed O1–H4; activation energy 41.8 ± 0.6 kcal/mol, energy change -2.0 ± 0.6 kcal/mol

CC1=[CH:1]O[C:2](F)([OH:3])[O:4]1 → CC([CH2:1]O[C:2](F)=[O:3])=[O:4] (rearrangement): broken C2–O4, O3–H5; formed C1–H5; activation energy 42.3 ± 0.6 kcal/mol, energy change -13.2 ± 0.6 kcal/mol

C[C:1]1=C[O:2][C:3](F)([OH:4])O1 → C[CH:1](C=[O:2])O[C:3](F)=[O:4] (rearrangement): broken O2–C3, O4–H5; formed C1–H5; activation energy 46.3 ± 0.6 kcal/mol, energy change -8.9 ± 0.6 kcal/mol

CC1=[CH:1]O[C:2](O)(F)[O:3]1 → CC([C@H:1]1O[C@:2]1(O)F)=[O:3] ([1,3] shift of a group): broken C2–O3; formed C1–C2; activation energy 67.6 ± 0.6 kcal/mol, energy change 14.8 ± 0.6 kcal/mol

C[C:2](CC#N)=[CH2:1].c1ccc([OH:3])cc1 → C[C:2](CC#N)([CH3:1])[O:3]c1ccccc1 (addition): broken O3–H4; formed C1–H4, C2–O3; activation energy 46.0 ± 0.9 kcal/mol, energy change -16.0 ± 0.9 kcal/mol

C[C:2](CC#N)=[CH2:1].c1ccc([OH:3])cc1 → C[CH:2](CC#N)[CH2:1][O:3]c1ccccc1 (addition): broken O3–H4; formed C1–O3, C2–H4; activation energy 55.4 ± 0.9 kcal/mol, energy change -15.2 ± 0.9 kcal/mol

C=C(C)C[C:1]#[N:2].Oc1[cH:3]ccc[cH:4]1 → C=C(C)C[C:1](=[NH:2])[CH:3]1C=CC=[C:4]=C1O (addition): broken C4–H5; formed C1–C3, N2–H5; activation energy 99.7 ± 1.0 kcal/mol, energy change 64.1 ± 0.9 kcal/mol

CSBC(C=N)[CH2:1][NH:2][OH:3] → CSBC(C=N)[CH:1]=[NH:2].[OH2:3] (loss of water): broken C1–H4, N2–O3; formed O3–H4; activation energy 60.0 ± 0.6 kcal/mol, energy change -24.5 ± 0.6 kcal/mol

CSB[CH:1](C=N)[CH2:2][NH:3]O → CSB[CH2:1]C=N.O[N:3]=[CH2:2] (fragmentation): broken C1–C2, N3–H4; formed C1–H4; activation energy 90.4 ± 0.7 kcal/mol, energy change 12.0 ± 0.6 kcal/mol

C=C(Cl)[C:1]12[CH2:2][N:3]1[S:4]2 → C=C(Cl)[C:1]([N:3]=[CH2:2])=[S:4] (rearrangement): broken C1–C2, N3–S4; activation energy 29.1 ± 2.1 kcal/mol, energy change -33.1 ± 0.5 kcal/mol

C[P:2](/C=C(/CF)[CH3:1])[CH3:3] → C/[P:2]=C/C(CF)=[CH2:1].[CH4:3] (loss of methane): broken C1–H4, P2–C3; formed C3–H4; activation energy 75.3 ± 0.6 kcal/mol, energy change 24.9 ± 0.6 kcal/mol

COC(/C(C)=C\C#[CH:1])=[O:2] → COC1=C(C)C=C=[CH:1][O:2]1 (ring closure (ring of 6)): formed C1–O2; activation energy 35.9 ± 0.4 kcal/mol, energy change 35.0 ± 0.4 kcal/mol

C#C/[CH:1]=C(\C(OC)=[O:3])[CH3:2] → C#C[CH:1]1/C(=C(\OC)[OH:3])[CH2:2]1 (rearrangement): broken C2–H4; formed C1–C2, O3–H4; activation energy 75.5 ± 0.4 kcal/mol, energy change 44.9 ± 0.4 kcal/mol

COC(=O)/C(=C\C#[CH:2])[CH3:1] → COC(=O)C(C=C=[CH2:2])=[CH2:1] ([1,5] hydrogen shift): broken C1–H3; formed C2–H3; activation energy 78.8 ± 0.4 kcal/mol, energy change 0.2 ± 0.4 kcal/mol

C=[CH:1]C(C)(C(=O)SC)[NH2:2] → C=[C-:1]C(C)(C(=O)SC)[NH3+:2] ([1,3] hydrogen shift): broken C1–H3; formed N2–H3; activation energy 70.9 ± 0.6 kcal/mol, energy change 69.5 ± 0.6 kcal/mol

CSC([C:3](C)(N)[CH:2]=[CH2:1])=[O:4] → CS/C(=[C:3](/C)N)[OH:4].[CH:1]#[CH:2] (loss of acetylene): broken C1–H5, C2–C3; formed O4–H5; activation energy 74.8 ± 0.6 kcal/mol, energy change 54.9 ± 0.6 kcal/mol

C/[CH:1]=C1/NC[CH2:2][CH2:3][S:4]1 → C[CH2:1]C(NC[CH:2]=[CH2:3])=[S:4] (rearrangement): broken C2–H5, C3–S4; formed C1–H5; activation energy 58.9 ± 0.6 kcal/mol, energy change 0.6 ± 0.6 kcal/mol

C/C=[C:1]1/[NH:2]CCC[S:3]1 → CC=[C:1]=[N:2]CCC[SH:3] (rearrangement): broken C1–S3, N2–H4; formed S3–H4; activation energy 64.5 ± 0.6 kcal/mol, energy change 22.2 ± 0.6 kcal/mol

C/C=C1\SC[CH2:3][CH2:2][NH:1]1 → C/C=C(\SC[CH:3]=[CH2:2])[NH2:1] (rearrangement): broken N1–C2, C3–H4; formed N1–H4; activation energy 74.6 ± 0.6 kcal/mol, energy change 13.8 ± 0.6 kcal/mol

C(=C1\NCC[CH2:2][S:3]1)/[CH3:1] → C(C(NCC[CH3:2])=[S:3])=[CH2:1] (rearrangement): broken C1–H4, C2–S3; formed C2–H4; activation energy 79.6 ± 2.1 kcal/mol, energy change -1.2 ± 0.6 kcal/mol

C/C=C1\SC[CH2:3][CH2:2][NH:1]1 → C/C=C(\SC[CH3:3])[N:1]=[CH2:2] (rearrangement): broken N1–H4, C2–C3; formed C3–H4; activation energy 107.0 ± 0.6 kcal/mol, energy change 14.8 ± 0.6 kcal/mol

C/[CH:1]=C/C(N)=[O:2].C[NH:3]C → C[CH:1](/C=C(/N)[OH:2])[N:3](C)C (addition): broken N3–H4; formed C1–N3, O2–H4; activation energy 11.8 ± 0.6 kcal/mol, energy change -1.6 ± 0.6 kcal/mol

C/[CH:2]=[CH:1]/C(N)=O.C[NH:3]C → C[CH:2]([CH2:1]C(N)=O)[N:3](C)C (addition): broken N3–H4; formed C1–H4, C2–N3; activation energy 31.5 ± 0.6 kcal/mol, energy change -20.3 ± 0.6 kcal/mol

C/[CH:1]=C/C(N)=[O:2].CN[CH3:3] → CN[CH2:3][CH:1](C)/C=C(/N)[OH:2] (addition): broken C3–H4; formed C1–C3, O2–H4; activation energy 57.9 ± 0.7 kcal/mol, energy change -4.8 ± 0.6 kcal/mol

CS(=O)/[CH:2]=C\C=[CH2:1].O[CH:4]=[CH2:3] → CS(=O)[CH:2]1C=C[CH2:1][CH:4](O)[CH2:3]1 ([4+2] cycloaddition): formed C1–C4, C2–C3; activation energy 28.5 ± 0.7 kcal/mol, energy change -46.8 ± 0.7 kcal/mol

C(=[CH2:3])[OH:4].C=C/[CH:1]=[CH:2]\S(C)=O → C=C[CH:1]([CH2:2]S(C)=O)[CH2:3]C=[O:4] (addition): broken O4–H5; formed C1–C3, C2–H5; activation energy 31.7 ± 0.7 kcal/mol, energy change -29.7 ± 0.7 kcal/mol

C(=[CH2:3])[OH:4].C=C/[CH:1]=[CH:2]\S(C)=O → C=C[CH2:1][CH:2](S(C)=O)[CH2:3]C=[O:4] (addition): broken O4–H5; formed C1–H5, C2–C3; activation energy 32.7 ± 0.7 kcal/mol, energy change -31.2 ± 0.7 kcal/mol

C=C/[CH:1]=C\S(C)=[O:2].O[CH:4]=[CH2:3] → C=C[CH:1]1[CH-][S+](C)[O:2][CH:4](O)[CH2:3]1 ([4+2] cycloaddition): formed C1–C3, O2–C4; activation energy 40.6 ± 0.7 kcal/mol, energy change -0.7 ± 0.7 kcal/mol

C=C/C=C\S([CH3:1])=[O:2].O[CH:4]=[CH2:3] → C=C/C=C\[S+]([CH2-:1])[O:2][CH:4](O)[CH3:3] (addition): broken C1–H5; formed O2–C4, H5–C3; activation energy 58.6 ± 0.7 kcal/mol, energy change 6.3 ± 0.7 kcal/mol

C/C(=C/[CH2:1]C#N)[S:2][CH3:3] → CC(/C=[CH:1]/C#N)=[S:2].[CH4:3] (loss of methane): broken C1–H4, S2–C3; formed C3–H4; activation energy 68.0 ± 0.6 kcal/mol, energy change 13.7 ± 0.6 kcal/mol

CS/C(C)=C\[CH2:1][C:2]#[N:3] → CS/C(C)=C\[CH:1]1[CH:2]=[N:3]1 (rearrangement): broken C1–H4; formed C1–N3, C2–H4; activation energy 78.4 ± 2.1 kcal/mol, energy change 42.1 ± 0.6 kcal/mol

C=C1C(C(=O)COC)[C:1]1([OH:2])[OH:3] → C=C1C(C(=O)COC)[C:1]1=[O:2].[OH2:3] (loss of water): broken C1–O3, O2–H4; formed O3–H4; activation energy 49.0 ± 0.5 kcal/mol, energy change 18.0 ± 0.4 kcal/mol

C=[C:1]1C(C(=O)COC)[C:2]1(O)[OH:3] → C=[CH:1]C(C(=O)COC)[C:2](O)=[O:3] (rearrangement): broken C1–C2, O3–H4; formed C1–H4; activation energy 50.4 ± 0.5 kcal/mol, energy change -44.6 ± 0.4 kcal/mol

COCC([CH:3]1C(O)(O)[C:2]1=[CH2:1])=[O:4] → COC/C(=[CH:3]\C(O)(O)[C:2]#[CH:1])[OH:4] (rearrangement): broken C1–H5, C2–C3; formed O4–H5; activation energy 52.5 ± 0.4 kcal/mol, energy change 6.5 ± 0.4 kcal/mol